Isomers by computed energy, kcal/mol (electronic energies, gas phase; best shapes found; ±0.6 kcal/mol)

isomer,energy
C=CCC(O)C(=O)CC,0
CCC(=O)C(O)C1CC1,5
CC/C(=C\O)OC1CC1,32

isomer,energy
C=C/C(N=C)=N/N,0
C=NC1=CCN1N,25
NN1CC2CN=C21,47

isomer,energy
C/N=C1/C(C)=NCC1C,0
C[C@@H]1C[C@@]1(C#N)N(C)C,19
CC1CN=C=C1N(C)C,67

isomer,energy
C[C@@H]1CP2C[C@H](C)[C@@H]1N2,0
CP1C[C@H]2CCC[C@@H]2N1,7
C=C[C@@H]1NP(C)C[C@H]1C,16
C[C@@H]1CP(C)N2[C@H]1[C@H]2C,30
C=CCP(C)N/C=C/C,31
C=CC1[NH2+]P(C)C[C-]1C,87